Partners for SCOc1ccccc1: lowest computed barriers found (gas phase, no zero-point energy; reactants and products apart; machine-learned potential, ±0.9 kcal/mol)

barrier and reaction energy in kcal/mol
nitrone → CN1C[C@@H]2C(OCS)=CC=C[C@@H]2O1   24   -1
hydrogen bromide → SCOC1(Br)C=CC=CC1   28   13
pyrrole → C1=CC(SCOc2ccccc2)NC1   31   4
vinyl alcohol → O[C@@H]1C[C@@H]2C=C[C@H]1C(OCS)=C2   40   2
boron trifluoride → FB(F)S.FCOc1ccccc1   43   31
hydrogen chloride → SCOC1=CC=CC(Cl)C1   45   13